Calculated reaction energies (electronic energies, gas phase; closed-shell steps only; ±0.5 kcal/mol)

CC#Cc1c[c:1]([N+:2](=O)[O-:3])on1>>CC#Cc1c[c:1]([O:3][N:2]=O)on1
broken C1–N2; formed C1–O3
ΔE -7.1 kcal/mol

* * *

FCc1c[cH:3][n:2][o:1]1>>FCC(C=[C:3]=[NH:2])=[O:1]
broken O1–N2, C3–H4; formed N2–H4
ΔE -5.1 kcal/mol

F[CH2:2]c1cc[n:1]o1>>F/[CH:2]=C1\C=C[NH:1]O1
broken C2–H3; formed N1–H3
ΔE 31.8 kcal/mol